Addition, calculated (gas phase, electronic energies; relative to separate molecules; closed-shell steps only; machine-learned potential, ±0.03 eV)

(barrier, reaction energy; eV)
CNC([S-])=C=[OH+].O=C=C1CC1P>>CNC(=C=O)SC(=O)[C@H]1C[C@@H]1P  0.28  -2.75
C#N.Oc1ccc[nH]1>>N=CC1C=CNC1=O  0.79  -0.66
COc1ccc(-c2ccc[nH]2)cc1.S>>COc1ccc(C2(S)C=CCN2)cc1  1.46  0.41
C=P.CS(=O)c1ccc[nH]1>>[CH2-][S+](OPC)c1ccc[nH]1  1.48  -0.50
C=CO.Fc1ccc[nH]1>>O=CCC1(F)CC=CN1  1.50  -0.88
C=CCCF.N=C/C=C/CN>>N=CC(/C=C\N)CCCCF  1.60  -1.12
C=P.CC(=O)Oc1ccc[nH]1>>CC(=O)OC1=CC(CP)C=N1  1.68  -0.45
CS.FC(F)c1ccc[nH]1>>CSC1(C(F)F)C=CCN1  1.72  0.20
C=COC.NC(=O)c1ccc[nH]1>>CO[C@H](C)[C@H]1C=NC(C(N)=O)=C1  1.78  -0.18
C=C1NC1=O.OCC(S)CS>>C[C@]1(OC[C@@H](S)CS)NC1=O  1.81  -1.21
C=CCc1ccc[nH]1.CC(=O)O>>CC(O)(O)C/C=C/c1ccc[nH]1  1.85  -0.24
CNC.O=[N+]([O-])c1ccc[nH]1>>CN(C)[N+]([O-])(O)c1ccc[nH]1  1.85  1.08
BC.c1ccc(Oc2ccc[nH]2)cc1>>CBC1C=CCC(Oc2ccc[nH]2)=C1  1.88  -0.08
N#Cc1ccc[nH]1.c1cc[nH]c1>>N=C(c1ccc[nH]1)C1C=CN=C1  2.01  0.27
CN=C(C)C.NCC(N)CBr>>CNC(C)(C)NC(CN)CBr  2.06  -0.54
N#Cc1ccc[nH]1.S>>N#CC1=CCC(S)N1  2.16  0.23
Brc1ccc[nH]1.c1ccoc1>>BrC1=NC=C[C@H]1[C@@H]1CC=CO1  2.16  0.21
FCc1ccc[nH]1.c1cc[nH]c1>>FC[C@H]1C=C[C@H]([C@@H]2C=CC=N2)N1  2.18  0.75
C=CC=C.COC(=O)c1ccc[nH]1>>C/C=C/CC1C=CN=C1C(=O)OC  2.36  -0.01
C#N.CS(=O)(=O)c1ccc[nH]1>>C=S(=O)(OC=N)c1ccc[nH]1  2.39  1.73
C=COC.FCc1ccc[nH]1>>COCCC1C=CN=C1CF  2.60  -0.19
C=CO.CSc1ccc[nH]1>>CS[C@H]1C=C[C@H](/C=C\O)N1  2.72  0.15
c1c[nH]cn1.c1cc[nH]c1>>C1=NCNC1c1ccc[nH]1  2.74  0.15
C=CC=C.COCc1ccc[nH]1>>C/C=C/Cc1ccc(COC)[nH]1  2.97  -1.10
C=CC(=C)OC.N#Cc1ccc[nH]1>>C/C=C(/Cc1c[nH]c(C#N)c1)OC  3.25  -0.87